Loss of propene: 12 computed examples (electronic energies, gas phase; products apart; closed-shell steps only; machine-learned potential)

(barrier, reaction energy; kcal/mol)
CCCPc1ccco1 → C=CC.P=C1CC=CO1: 61.3 ± 0.7, 41.0 ± 0.6
C=CCC(CN)[SiH2]N → C=CC.NC/C=[SiH]\N: 68.0 ± 0.6, 37.4 ± 0.6
C=CCC(CN)[SiH2]N → C=CC.N/C=C\[SiH2]N: 54.8 ± 0.6, 11.3 ± 0.6
C=CCCPC1CC1 → C=CC.C=PC1CC1: 46.2 ± 0.6, 21.9 ± 0.6
C=CCC1(C=O)CCC1 → C=CC.O=CC1=CCC1: 56.2 ± 0.4, 25.1 ± 0.4
CPC(C)C → C=CC.CP: 71.2 ± 0.4, 27.0 ± 0.4
C=C(CCF)OCCC → C=CC.CC(=O)CCF: 49.9 ± 0.7, 5.2 ± 0.6
CC(C)N(N)[SiH3] → C=CC.NN[SiH3]: 75.9 ± 0.4, 21.4 ± 0.4
C=NC#CCCCC → C=C=CN=C.C=CC: 57.2 ± 0.6, 22.8 ± 0.6
C/C([SiH3])=C\OC(C)C → C/C([SiH3])=C\O.C=CC: 65.8 ± 0.6, 19.0 ± 0.6
CCCN(SC)C(C)OC → C=CC.COC(C)NSC: 82.5 ± 0.7, 18.5 ± 0.7
CCCPc1ccc(C#N)cc1 → C=CC.N#CC1=CCC(=P)C=C1: 64.8 ± 0.8, 54.9 ± 0.8